Computed activation energies (electronic energies, gas phase; relative to separate molecules; closed-shell steps only)

Reactant: C=NSC.O=C1N=NN(F)C(=S)C1=O
Product: [CH2-]/[S+]=N/COc1c(O)nnn(F)c1=S
Barrier: 69 ± 4 kJ/mol


Reactant: C=CC1=C(N)C(C)=C(F)SC1
Product: C=CC(=C)/C(N)=C(/C)C(F)=S
Barrier: 95 ± 3 kJ/mol

Reactant: C=CC1=C(N)C(C)=C(F)SC1
Product: C/C=C1/CSC(F)=C(C)C1=N
Barrier: 118 ± 3 kJ/mol

Reactant: C=CC1=C(N)C(C)=C(F)SC1
Product: C=CC1=CSC(F)C(C)=C1N
Barrier: 223 ± 3 kJ/mol

Reactant: C=CC1=C(N)C(C)=C(F)SC1
Product: CC1=C(N)C2=CCC1(F)SC2
Barrier: 251 ± 3 kJ/mol


Reactant: C=C=C[C@H](Cl)[C@H](C)OCC
Product: C#C/C=C\C(C)OCC.Cl
Barrier: 223 ± 3 kJ/mol

Reactant: C=C=C[C@H](Cl)[C@H](C)OCC
Product: C=C=C/C(Cl)=C\C.CCO
Barrier: 285 ± 3 kJ/mol


Reactant: O=C1CCC(S)C1=O
Product: O=C=C(O)CCC=S
Barrier: 239 ± 2 kJ/mol

Reactant: O=C1CCC(S)C1=O
Product: O=CC(=O)CCC=S
Barrier: 266 ± 9 kJ/mol

Reactant: O=C1CCC(S)C1=O
Product: CCC1SC(=O)C1=O
Barrier: 280 ± 2 kJ/mol

Reactant: O=C1CCC(S)C1=O
Product: O=CC(=O)C/C=C/S
Barrier: 303 ± 2 kJ/mol

Reactant: O=C1CCC(S)C1=O
Product: O=C1CCC(S)=C1O
Barrier: 314 ± 2 kJ/mol

Reactant: O=C1CCC(S)C1=O
Product: O=C1C(O)=CCC1S
Barrier: 325 ± 2 kJ/mol

Reactant: O=C1CCC(S)C1=O
Product: C=CC(S)C(=O)C=O
Barrier: 326 ± 3 kJ/mol


Reactant: C=C1[C@H](C)N1[C@@H](C)N
Product: CC1=NC1C.CC=N
Barrier: 169 ± 2 kJ/mol

Reactant: C=C1[C@H](C)N1[C@@H](C)N
Product: C=CN.CC1=NC1C
Barrier: 200 ± 2 kJ/mol

Reactant: C=C1[C@H](C)N1[C@@H](C)N
Product: C=C1NC1C.C=CN
Barrier: 255 ± 3 kJ/mol


Reactant: CC#C/C=C(/C)NS
Product: CC=C=C/C(C)=N/S
Barrier: 180 ± 2 kJ/mol

Reactant: CC#C/C=C(/C)NS
Product: CC(=N)C=C=C(C)S
Barrier: 191 ± 9 kJ/mol

Reactant: CC#C/C=C(/C)NS
Product: CC#CCC1(C)NS1
Barrier: 229 ± 2 kJ/mol


Reactant: C/C(P)=C1\NO1.C=C(F)N(N)S
Product: CC(P)=C=O.NN(S)C1(F)CN1
Barrier: 43 ± 4 kJ/mol


Reactant: NCC1=CC(=O)OC1([O-])F
Product: F.N/C=C1/C=C([O-])OC1=O
Barrier: 76 ± 3 kJ/mol

Reactant: NCC1=CC(=O)OC1([O-])F
Product: NC/C(=C/C(=O)F)C(=O)[O-]
Barrier: 79 ± 3 kJ/mol

Reactant: NCC1=CC(=O)OC1([O-])F
Product: NCC1=CC(=O)OC1=O.[F-]
Barrier: 90 ± 3 kJ/mol